Isomers, calculated energies in kcal/mol (gas phase, no zero-point energy; best shapes found; from a machine-learned potential)

| isomer | energy |
|---|---|
| C[C@@]12NCC[C@]1(C=O)O2 | 0.0 |
| CC1(C(=O)C=O)CCN1 | 8.8 ± 0.6 |
| C[C@@]12CCN1[C@H](O)C2=O | 21.3 ± 0.6 |

| isomer | energy |
|---|---|
| C[C@@]1(/C=N/O)OCC[C@H]1O | 0.0 |
| C[C@@]1(CN=O)OCC[C@H]1O | 16.5 ± 0.7 |
| C[C@H](CN=O)[C@H](O)CC=O | 17.9 ± 0.7 |
| C=C[C@@H](O)[C@@](C)(O)CN=O | 24.3 ± 0.7 |
| CCOC(C)(C=O)CN=O | 26.9 ± 0.7 |

| isomer | energy |
|---|---|
| CC/C(=C/CO)N=S | 0.0 |
| CCC1=CCO[SH]=N1 | 4.2 ± 2.1 |
| CCC12CCON1S2 | 5.9 ± 2.1 |
| CCC1=[N+]([S-])OCC1 | 6.4 ± 2.1 |
| CCC1=CCON1S | 14.5 ± 2.1 |
| CC/C(=C/C[O-])N=[SH+] | 45.2 ± 2.1 |

| isomer | energy |
|---|---|
| CC(C)(Br)CC#CCN | 0.0 |
| CC(C)(C#CCN)CBr | 2.4 ± 0.6 |
| CC(C)(/C=C1\CN1)CBr | 11.2 ± 0.6 |